Isomers, calculated energies in eV (gas phase, electronic energies; best shapes found)

C=CC/C(C)=N\C(N)=O  0.00
CC1=N[C@@]2(N)C[C@@H](C1)O2  0.61 ± 0.03
C=C(N)/N=C(/C)CC=O  0.84 ± 0.03

CC(=O)NC=S  0.00
CC(=O)SC=N  0.61 ± 0.02
CC(=S)OC=N  0.98 ± 0.02
C=C(O)SC=N  1.46 ± 0.02

O/N=C1\CP=NO1  0.00
O=NC12CPN1O2  1.98 ± 0.02
[O-]/N=C1\C[PH]#[N+]O1  2.07 ± 0.09

C=C1COC(C)(CCl)N1  0.00
CC1(CCl)CC(CO)=N1  0.42 ± 0.03
C=C(CO)/N=C(/C)CCl  0.44 ± 0.03
C/C(CCl)=N/C1(C)CO1  0.80 ± 0.03

CC(C=O)C=C=S  0.00
C[C@@H]1C(=C=S)[C@@H]1O  1.01 ± 0.02
CC1C(=S)/C1=C/O  1.06 ± 0.02
CC(C#C[S-])C=[OH+]  2.19 ± 0.02

C=C(CC)/C(C)=C/CC  0.00
C=C(C)/C(C)=C(\C)CC  0.03 ± 0.02
C=CC/C(C)=C(\C)CC  0.17 ± 0.02
CC/C(C)=C(\C)C1CC1  0.43 ± 0.02